Computed reactions, easiest found (gas phase, no zero-point energy; reactants and products apart; machine-learned potential, ±0.7 kcal/mol)

{"reactant": "CBC.CC(C)CC(=O)Cl", "reactions_kcal_mol": [{"product": "CB(C)Cl.CC(C)CC=O", "barrier": 9.9, "reaction_energy": -27.0}, {"product": "CB(C)OC(Cl)CC(C)C", "barrier": 10.8, "reaction_energy": -46.5, "type": "addition"}, {"product": "CBCC(=O)CC(C)C.Cl", "barrier": 50.4, "reaction_energy": 1.0}]}